Loss of hydrogen, calculated (gas phase, electronic energies; products apart, ions in contact; closed-shell steps only)

barrier, reaction energy in kJ/mol
O=C1CC2=C(C2)S1 | O=C1C=C2C=C2S1.[H][H] | 308 ± 2 | 110 ± 2
[SiH3]/C=C/CBr | [H][H].[SiH2]=C/C=C\Br | 333 ± 2 | 211 ± 1
C/C=C(\O)C(C)S | C=C/C(O)=C(\C)S.[H][H] | 373 ± 2 | 137 ± 2
C=C[SiH](C)C | C=C[Si](=C)C.[H][H] | 375 ± 2 | 238 ± 2
COC[NH2+]CP(C)C | CO[C][NH2+]CP(C)C.[H][H] | 394 ± 3 | 287 ± 2
CO[C@@H]1C[C@@H](S)[C@H](F)CS1 | CO[C@@H]1C[C@H]2S[C@@]2(F)CS1.[H][H] | 397 ± 9 | 162 ± 3